Computed reactions, easiest found (electronic energies, gas phase; relative to separate molecules; products apart, ions in contact; from a machine-learned potential)

{
 "reactant": "C=C(O)OC#CCN",
 "reactions_kcal_mol": [
  {
   "product": "C=C=O.NCC=C=O",
   "reaction_energy": -22.2,
   "barrier": 26.6,
   "error": 0.6,
   "type": "loss of ketene"
  },
  {
   "product": "C#CO.NCC=C=O",
   "reaction_energy": 11.4,
   "barrier": 50.1,
   "error": 0.6
  }
 ]
}

{
 "reactant": "O=CCC(=O)C(=S)Br",
 "reactions_kcal_mol": [
  {
   "product": "O=C1C=COC1(S)Br",
   "reaction_energy": -4.8,
   "barrier": 37.8,
   "error": 0.6
  },
  {
   "product": "C=COSC(Br)=C=O",
   "reaction_energy": 30.2,
   "barrier": 46.7,
   "error": 0.6,
   "type": "[3,3] sigmatropic shift"
  },
  {
   "product": "O=CCC1(Br)SC1=O",
   "reaction_energy": 3.3,
   "barrier": 52.1,
   "error": 0.6
  },
  {
   "product": "O=CCC12O[S+]1[C-]2Br",
   "reaction_energy": 30.0,
   "barrier": 53.5,
   "error": 2.1
  },
  {
   "product": "O=C/C=C(\\O)C(=S)Br",
   "reaction_energy": -4.3,
   "barrier": 62.5,
   "error": 0.6,
   "type": "[1,3] hydrogen shift"
  }
 ]
}

{
 "reactant": "CC1CC(=C=O)O1",
 "reactions_kcal_mol": [
  {
   "product": "C=C1OC(C)C1=O",
   "reaction_energy": -21.6,
   "barrier": 54.3,
   "error": 2.0,
   "type": "[1,3] shift of a group"
  }
 ]
}

{
 "reactant": "C/N=C/C(C)(O)C(=O)Cl",
 "reactions_kcal_mol": [
  {
   "product": "CN[C@@H]1O[C@]1(C)C(=O)Cl",
   "reaction_energy": 14.9,
   "barrier": 38.4,
   "error": 0.7
  },
  {
   "product": "C/N=C/[C@@]1(C)O[C@]1(O)Cl",
   "reaction_energy": 23.9,
   "barrier": 62.2,
   "error": 0.6
  },
  {
   "product": "C=NC.CC(=O)C(=O)Cl",
   "reaction_energy": 21.5,
   "barrier": 100.3,
   "error": 0.6
  }
 ]
}

{
 "reactant": "C[BH-](C)[O+]1CC1[Si](C)(C)C",
 "reactions_kcal_mol": [
  {
   "product": "CB(C)OCC[Si](C)(C)C",
   "reaction_energy": -66.0,
   "barrier": 37.1,
   "error": 0.7
  },
  {
   "product": "C[BH-](C)/[O+]=C/C[Si](C)(C)C",
   "reaction_energy": -27.5,
   "barrier": 41.4,
   "error": 0.7
  },
  {
   "product": "CB(C)OC(C)[Si](C)(C)C",
   "reaction_energy": -64.1,
   "barrier": 42.9,
   "error": 0.7
  },
  {
   "product": "CBOCC(C)[Si](C)(C)C",
   "reaction_energy": -55.6,
   "barrier": 50.4,
   "error": 0.8
  },
  {
   "product": "CB(C)C1([Si](C)(C)C)CO1.[H][H]",
   "reaction_energy": 13.6,
   "barrier": 58.5,
   "error": 0.7,
   "type": "loss of hydrogen"
  }
 ]
}

{
 "reactant": "C[C@@H](N)C[C@H](N)Br",
 "reactions_kcal_mol": [
  {
   "product": "Br.CC(N)/C=C\\N",
   "reaction_energy": 22.2,
   "barrier": 24.1,
   "error": 0.5,
   "type": "loss of hydrogen bromide"
  },
  {
   "product": "CC(N)CC=[NH2+].[Br-]",
   "reaction_energy": 12.0,
   "barrier": 25.3,
   "error": 0.5,
   "type": "dissociation"
  },
  {
   "product": "CC([NH3+])/C=C/N.[Br-]",
   "reaction_energy": 8.1,
   "barrier": 49.4,
   "error": 0.6,
   "type": "loss of bromide"
  },
  {
   "product": "C/C=C/C(N)Br.N",
   "reaction_energy": 17.9,
   "barrier": 72.3,
   "error": 0.5,
   "type": "loss of ammonia"
  },
  {
   "product": "C=CCC(N)Br.N",
   "reaction_energy": 19.8,
   "barrier": 74.5,
   "error": 0.5,
   "type": "loss of ammonia"
  },
  {
   "product": "Br.CC(N)/C=C/N",
   "reaction_energy": 24.2,
   "barrier": 77.2,
   "error": 0.5,
   "type": "loss of hydrogen bromide"
  }
 ]
}

{
 "reactant": "O/N=C(/O)C=S",
 "reactions_kcal_mol": [
  {
   "product": "O=N/C(O)=C\\S",
   "reaction_energy": 9.7,
   "barrier": 18.1,
   "error": 0.4,
   "type": "[1,5] hydrogen shift"
  },
  {
   "product": "O=C1C(S)N1O",
   "reaction_energy": 27.0,
   "barrier": 37.6,
   "error": 0.4
  },
  {
   "product": "O=C(C=S)NO",
   "reaction_energy": -6.5,
   "barrier": 42.6,
   "error": 0.4,
   "type": "[1,3] hydrogen shift"
  },
  {
   "product": "OC1=NOC1S",
   "reaction_energy": 12.8,
   "barrier": 47.0,
   "error": 0.5
  },
  {
   "product": "OC1=NOSC1",
   "reaction_energy": 0.9,
   "barrier": 54.5,
   "error": 2.1
  }
 ]
}

{
 "reactant": "CCC#CCC.N=C1OC1=N",
 "reactions_kcal_mol": [
  {
   "product": "CC=C=C(CC)NC1OC1=N",
   "reaction_energy": -23.7,
   "barrier": 42.0,
   "error": 0.8,
   "type": "addition"
  }
 ]
}